Calculated relative energies of isomers, kcal/mol (gas phase, no zero-point energy; best shapes found; ±0.7 kcal/mol)

| isomer | energy |
|---|---|
| O=C1CC(C(O)=S)=C1O | 0.0 |
| O=C1CC(C(O)=S)C1=O | 3.0 |
| O=C1C/C(=C(\O)S)C1=O | 9.9 |

---

| isomer | energy |
|---|---|
| C[SiH2]C[Si@H]1C=C(C)S[C@@H]1F | 0.0 |
| C[SiH2]C[Si@H]1C=CCS[C@@H]1F | 5.5 |
| F[C@@H](S)[Si@H]1C[SiH2]C[C@H]2C[C@H]21 | 14.8 |
| C=C=C[Si@H](C[SiH2]C)[C@@H](F)S | 31.6 |

---

| isomer | energy |
|---|---|
| C=C1CCC=C1F | 0.0 |
| C=C/C=C(/F)C=C | 14.3 |
| C#C/C(F)=C/CC | 32.8 |
| C=C=C(F)CC=C | 36.8 |
| C=C=CC1(F)CC1 | 40.2 |
| C=C=C(F)C1CC1 | 41.6 |

---

| isomer | energy |
|---|---|
| CN/C(CO)=C1\CCNO1 | 0.0 |
| C=NOC(=C)C(CO)NC | 6.2 |
| CN[C@]1([C@@H]2CCNO2)CO1 | 8.6 |
| CNC(=C=CCNO)CO | 21.1 |
| C[NH2+]/C(=C\O)[C-]1CCNO1 | 56.2 |